Calculated relative energies of isomers, kcal/mol (gas phase, no zero-point energy; best shapes found; ±0.6 kcal/mol)

CCC(CC)NC(=N)C(C)=O  0
CCC(CC)/N=C(/N)C(C)=O  7
CCC(CC)=N/C(N)=C(/C)O  17

N#CCCc1ccco1  0
N=C1CCc2occc21  5
C=C=CC(=O)CCC#N  26
N#C[C@H]1C[C@@]12C=CCO2  29
N#CCC=C=C/C=C\O  38
C1=C[C@]23CCC2=N[C@H]1O3  63